Easiest reactions found, calculated (gas phase, electronic energies; reactants and products apart)

C=CC1=CC(N)C1=O
→ C=CC(=C=O)/C=C/N: Ea = 24.2 ± 0.6 kcal/mol, reaction energy -1.3 ± 0.6 kcal/mol  (ring opening)
→ C=CC(=C)C(=O)C=N: Ea = 62.7 ± 2.1 kcal/mol, reaction energy -2.2 ± 0.6 kcal/mol
→ C=C[C@@H]1C(=O)[C@H]2N[C@@H]12: Ea = 73.5 ± 0.6 kcal/mol, reaction energy 18.1 ± 0.6 kcal/mol
→ C=C=C1[C@@H]2[C@H](N)[C@]12O: Ea = 77.6 ± 0.6 kcal/mol, reaction energy 60.6 ± 0.6 kcal/mol

---

C=C1NC1=C=C=O
→ N=C1CC1=C=C=O: Ea = 24.7 ± 2.1 kcal/mol, reaction energy 2.6 ± 0.5 kcal/mol  ([1,3] shift of a group)
→ C=C1C(=N)C1=C=O: Ea = 34.6 ± 0.5 kcal/mol, reaction energy -11.1 ± 0.5 kcal/mol  ([1,3] shift of a group)
→ C=CN=C=C=C=O: Ea = 56.8 ± 0.6 kcal/mol, reaction energy -38.7 ± 0.5 kcal/mol
→ C=C1N=C1C=C=O: Ea = 60.4 ± 0.5 kcal/mol, reaction energy -18.5 ± 0.5 kcal/mol  ([1,3] hydrogen shift)
→ C=C1OC#CC1=N: Ea = 63.0 ± 0.5 kcal/mol, reaction energy 43.2 ± 0.6 kcal/mol  ([1,5] shift of a group)

---

COC1=C(C)CN1C
→ C=C(C)/C(=N/C)OC: Ea = 29.4 ± 0.6 kcal/mol, reaction energy -18.5 ± 0.6 kcal/mol  (ring opening)

---

CP1CC(=O)C(=S)C(O)S1
→ C=PSC(O)C(=S)C(=C)O: Ea = 44.4 ± 0.8 kcal/mol, reaction energy 24.2 ± 0.7 kcal/mol
→ O=C1CP2C[C@@]1(S)[C@@H](O)S2: Ea = 57.7 ± 2.2 kcal/mol, reaction energy -20.6 ± 0.7 kcal/mol
→ CP1CC2(O)SC2=C(O)S1: Ea = 58.5 ± 0.8 kcal/mol, reaction energy 16.5 ± 0.7 kcal/mol
→ CP1C=C2O[C@@]2(S)[C@H](O)S1: Ea = 61.0 ± 0.8 kcal/mol, reaction energy 41.2 ± 0.7 kcal/mol

---

CN(N)CN(C)CNC=O
→ CN(N)C[NH+](C)C/N=C\[O-]: Ea = 42.3 ± 0.7 kcal/mol, reaction energy 26.0 ± 0.7 kcal/mol  ([1,3] hydrogen shift)
→ C=NCN(C)CNC=O.N: Ea = 66.9 ± 2.1 kcal/mol, reaction energy -8.7 ± 0.7 kcal/mol  (loss of ammonia)
→ C=NCN(C)N.CNC=O: Ea = 79.8 ± 2.1 kcal/mol, reaction energy 18.5 ± 0.7 kcal/mol
→ C=NC.CN(N)CNC=O: Ea = 80.6 ± 0.7 kcal/mol, reaction energy 16.5 ± 0.7 kcal/mol
→ CN(N)CN(C)CN.[C-]#[O+]: Ea = 85.1 ± 0.7 kcal/mol, reaction energy 14.8 ± 0.7 kcal/mol  (loss of carbon monoxide)

---

C=C(N)NCCF
→ C=C([NH-])[NH2+]CCF: Ea = 52.2 ± 0.5 kcal/mol, reaction energy 40.5 ± 0.5 kcal/mol  ([1,3] hydrogen shift)
→ C=C([NH3+])[N-]CCF: Ea = 52.4 ± 0.5 kcal/mol, reaction energy 41.4 ± 0.5 kcal/mol  ([1,3] hydrogen shift)
→ C/C(N)=N/CCF: Ea = 55.3 ± 0.5 kcal/mol, reaction energy -9.9 ± 0.5 kcal/mol  ([1,3] hydrogen shift)
→ CC(=N)NCCF: Ea = 56.5 ± 0.5 kcal/mol, reaction energy -11.0 ± 0.5 kcal/mol  ([1,3] hydrogen shift)
→ C=CF.CC(=N)N: Ea = 57.9 ± 0.5 kcal/mol, reaction energy 9.7 ± 0.5 kcal/mol
→ C=NC(=C)N.CF: Ea = 87.8 ± 2.1 kcal/mol, reaction energy 26.1 ± 0.5 kcal/mol  (loss of fluoromethane)

---

C=C(N)C(=C)CF
→ NC1=C(CF)CC1: Ea = 41.5 ± 0.5 kcal/mol, reaction energy 6.4 ± 0.5 kcal/mol  (ring closure (ring of 4))
→ C=C(CF)C(C)=N: Ea = 62.4 ± 0.5 kcal/mol, reaction energy -3.0 ± 0.5 kcal/mol  ([1,3] hydrogen shift)
→ CC1(CF)CC1=N: Ea = 70.8 ± 2.1 kcal/mol, reaction energy 17.6 ± 0.5 kcal/mol

---

COC1=NCC=C=C1Cl
→ C#C/C(Cl)=C(\N=C)OC: Ea = 27.9 ± 0.6 kcal/mol, reaction energy 4.4 ± 0.6 kcal/mol  (ring opening)
→ C=CC#CCl.COC#N: Ea = 49.1 ± 0.6 kcal/mol, reaction energy 18.8 ± 0.6 kcal/mol  (retro-[4+2] cycloaddition)
→ COC1=C(Cl)C#CCN1: Ea = 62.9 ± 0.6 kcal/mol, reaction energy 29.4 ± 0.6 kcal/mol  ([1,5] hydrogen shift)

---

NNC1C=CC1
→ C=C/C=C/NN: Ea = 24.9 ± 0.4 kcal/mol, reaction energy -16.1 ± 0.4 kcal/mol  (ring opening)
→ C=C/C=C\NN: Ea = 36.5 ± 0.4 kcal/mol, reaction energy -13.2 ± 0.4 kcal/mol  (ring opening)
→ C1=CCC1.N=N: Ea = 44.1 ± 0.5 kcal/mol, reaction energy 18.4 ± 0.4 kcal/mol
→ NN1[C@@H]2CC[C@@H]21: Ea = 66.8 ± 0.4 kcal/mol, reaction energy 8.7 ± 0.4 kcal/mol
→ N.N=C1C=CC1: Ea = 71.8 ± 0.4 kcal/mol, reaction energy -16.1 ± 0.4 kcal/mol  (loss of ammonia)

---

C#C/C(C)=C/N.CC(C)C(=O)S
→ CC1=C=C[C@@](S)(C(C)C)O[C@H]1N: Ea = 25.1 ± 0.8 kcal/mol, reaction energy 9.5 ± 0.8 kcal/mol  ([4+2] cycloaddition)
→ CC1=C=C[C@@](S)(C(C)C)O[C@@H]1N: Ea = 27.2 ± 0.8 kcal/mol, reaction energy 12.4 ± 0.8 kcal/mol  ([4+2] cycloaddition)
→ CC1=C=CO[C@@](S)(C(C)C)[C@@H]1N: Ea = 44.0 ± 0.8 kcal/mol, reaction energy 15.4 ± 0.8 kcal/mol  ([4+2] cycloaddition)

---

CCNC=C=C=C=O
→ C/C=[NH+]\C=C=C=C[O-]: Ea = 48.0 ± 0.6 kcal/mol, reaction energy 6.8 ± 0.6 kcal/mol  ([1,6] hydrogen shift)
→ CC/N=C/C=C=C=O: Ea = 50.6 ± 2.1 kcal/mol, reaction energy -13.7 ± 0.6 kcal/mol  ([1,3] hydrogen shift)
→ C=C.N=CC=C=C=O: Ea = 57.0 ± 0.6 kcal/mol, reaction energy 10.6 ± 0.6 kcal/mol  (loss of ethylene)

---

O=C[C@@]12CO[C@@H](C1)O2
→ C=COCC(=O)C=O: Ea = 33.6 ± 0.4 kcal/mol, reaction energy -8.0 ± 0.3 kcal/mol
→ C=C(C=O)COC=O: Ea = 50.1 ± 0.5 kcal/mol, reaction energy -31.6 ± 0.3 kcal/mol
→ O=CC1(CO)C=CO1: Ea = 62.9 ± 0.3 kcal/mol, reaction energy 3.7 ± 0.3 kcal/mol